Calculated relative energies of isomers, kcal/mol (gas phase, electronic energies; best shapes found; machine-learned potential)

| isomer | energy |
|---|---|
| CC(=O)/C=C/C(C)C=O | 0.0 |
| CC(=O)C/C=C\CC=O | 2.5 ± 0.4 |
| CC(=O)/C=C/[C@@H]1C[C@@H]1O | 16.6 ± 0.4 |
| CC(=O)C=C=CC(C)O | 19.3 ± 0.4 |

---

| isomer | energy |
|---|---|
| CCN1C(=S)C[C@@H](C)C[C@H]1C | 0.0 |
| C/C=C/C(C)CC(=S)NCC | 15.1 ± 0.8 |
| C=CCC(C)C/C(S)=N/CC | 29.3 ± 0.8 |
| C=N[C@H](C)C[C@H](C)CC(C)=S | 31.1 ± 0.8 |

---

| isomer | energy |
|---|---|
| S=C1C[C@@H]2NC[C@H]1O2 | 0.0 |
| C=NCCC(=S)C=O | 14.1 ± 0.6 |
| ON1C=CC(=S)CC1 | 25.2 ± 0.6 |
| S=C1CCN2CC1O2 | 50.0 ± 0.6 |
| SC1=CCN2CC1O2 | 54.2 ± 0.6 |
| O=[N+]1CC=C([S-])CC1 | 58.8 ± 2.1 |
| C=CN1CC(C=S)O1 | 69.1 ± 0.6 |
| C=[N+]1CCC([S-])=CO1 | 80.1 ± 2.1 |
| SC1=C2CN(CC1)O2 | 89.5 ± 0.6 |

---

| isomer | energy |
|---|---|
| C/C=C\C=C\CN | 0.0 |
| C=C[C@@H]1C[C@H]1CN | 9.6 ± 0.5 |
| C=C=CC(C)CN | 15.2 ± 0.5 |

---

| isomer | energy |
|---|---|
| CN(C)[C@]1(S)C[C@H](Br)CN1 | 0.0 |
| CN(C)[C@@]1(S)CNC[C@H]1Br | 4.9 ± 0.7 |
| CN(C)[C@@]1(CS)NC[C@H]1Br | 22.0 ± 0.7 |

---

| isomer | energy |
|---|---|
| ON1CCN=C1CCS | 0.0 |
| C/C=N\C(CCS)=N\O | 7.0 ± 0.6 |
| ON1CCNC12CCS2 | 10.3 ± 0.6 |
| ON1CCN/C1=C/CS | 13.0 ± 0.6 |

---

| isomer | energy |
|---|---|
| C=CC(=O)C(=C)F | 0.0 |
| C=CC1=C(F)CO1 | 30.3 ± 0.5 |
| C/C=C1\OC=C1F | 33.5 ± 0.5 |
| C/C=C1/OC=C1F | 34.0 ± 0.5 |
| C=C=C=C(F)CO | 36.7 ± 0.5 |

---

| isomer | energy |
|---|---|
| C=C([BH2-]C=[NH2+])C=O | 0.0 |
| BC(N)C(=C)C=O | 8.9 ± 0.5 |
| C[C@@]1(C=O)B[C@H]1N | 18.5 ± 0.5 |
| N[C@@H]1[BH2-][C@]12C=[O+]C2 | 33.2 ± 0.5 |
| [BH2-]=C(N)C(=C)C=[OH+] | 36.6 ± 2.2 |

---

| isomer | energy |
|---|---|
| CC(CNC=S)CSN | 0.0 |
| C[C@@H]1CN[C@@H](S)[C@H]1SN | 1.1 ± 0.6 |
| C[C@@H]1C[NH2+][C@@H]([S-])[C@H]1SN | 18.4 ± 0.6 |

---

| isomer | energy |
|---|---|
| C=C(/C=C/C(C)=O)CCC | 0.0 |
| C/C=C/C/C=C\CC(C)=O | 7.2 ± 0.4 |
| CC[C@@H]1C[C@@H]1/C=C/C(C)=O | 8.8 ± 0.4 |